Computed reactions and their energies (gas phase, electronic energies; relative to separate molecules; products apart, ions in contact; closed-shell steps only)

{
  "reactant": "CC(Cl)/C(F)=C(Br)\\C=C/N",
  "reactions_kcal_mol": [
    {
      "product": "C[C@H](Cl)[C@H](F)/C(Br)=C\\C=N",
      "reaction_energy": 2.7,
      "error": 0.7,
      "type": "[1,5] hydrogen shift"
    },
    {
      "product": "C/C=C(F)\\C(Br)=C\\C(N)Cl",
      "reaction_energy": 4.2,
      "error": 0.7,
      "type": "[1,5] shift of a group"
    },
    {
      "product": "C[C@H](Cl)[C@]1(F)C(Br)=C[C@H]1N",
      "reaction_energy": 8.7,
      "error": 0.7,
      "type": "ring closure (ring of 4)"
    }
  ]
}
{
  "reactant": "FC1(OCl)PS1.N=C=C=COO",
  "reactions_kcal_mol": [
    {
      "product": "N=C=C(/C=[O+]/O)OC1(F)PS1.[Cl-]",
      "reaction_energy": 2.7,
      "error": 2.2,
      "type": "substitution at oxygen"
    },
    {
      "product": "N=C/C(=C/OO)P1SC1(F)OCl",
      "reaction_energy": -47.4,
      "error": 0.8,
      "type": "addition"
    }
  ]
}
{
  "reactant": "CC[C@H](C)[C@](C)([SiH2]C)SC",
  "reactions_kcal_mol": [
    {
      "product": "C=C([SiH2]C)C(C)CC.CS",
      "reaction_energy": 20.2,
      "error": 0.7,
      "type": "loss of methanethiol"
    },
    {
      "product": "C/C=C/C.C[SiH2][C-](C)[SH+]C",
      "reaction_energy": 71.4,
      "error": 0.7
    }
  ]
}